Easiest reactions found, calculated (electronic energies, gas phase; products apart; closed-shell steps only; ±1.3 kJ/mol)

Start: CC(C)C1CCO1

| product | barrier (kJ/mol) | reaction energy (kJ/mol) |
|---|---|---|
| C=CC(C)C.C=O | 267 | 54 |
| C=C.CC(C)C=O | 271 | 30 |
| CC(C)=CCCO | 276 | -41 |
| CC(C)/C=C/CO | 367 | -30 |
| C=CC(O)C(C)C | 391 | -35 |

Start: COC(C)(O)C1CC1

| product | barrier (kJ/mol) | reaction energy (kJ/mol) |
|---|---|---|
| CC(=O)C1CC1.CO | 176 | 35 |
| C=C(O)C1CC1.CO | 283 | 92 |
| C=C(OC)C1CC1.O | 295 | 78 |
| CC(O)=C1CC1.CO | 309 | 132 |
| C.COC(=O)C1CC1 | 325 | -28 |
| C1CC1.COC(C)=O | 325 | -2 |